Addition: 15 computed examples (electronic energies, gas phase; relative to separate molecules; closed-shell steps only; machine-learned potential)

(barrier, reaction energy; kJ/mol)
- C=CC(=C)C.O=CCF → C=CC(=C)COCCF: 179 ± 3, -19 ± 3
- C=P.COC(=O)C=O → C=POCC(=O)OC: 160 ± 2, -136 ± 2
- C=CN(C)C.O=CC(F)(F)F → C=CN(C)CC(O)C(F)(F)F: 344 ± 3, -102 ± 3
- CCO.COc1ccc(C=O)cc1 → CCOC(O)c1ccc(OC)cc1: 144 ± 2, -35 ± 2
- CC(=O)Oc1ccco1.c1c[nH]cn1 → CC(=O)O[C@H]1C=C[C@H](c2ncc[nH]2)O1: 220 ± 4, -72 ± 4
- CP(C)c1ccco1.S → CP(C)C1(S)C=CCO1: 157 ± 3, 4 ± 3
- C=COC.COC(=O)c1ccco1 → CO/C=C\C1(C(=O)OC)C=CCO1: 249 ± 2, 10 ± 2
- NO.O=Cc1ccccc1 → NOC1CC=CC=C1C=O: 267 ± 3, 63 ± 3
- C=O.Nc1ccccc1 → N=C1C=CC=CC1CO: 104 ± 3, 20 ± 3
- C1=CCC=C1.C=CCc1ccco1 → C1=CC(C/C=C/c2ccco2)CC1: 137 ± 2, -102 ± 2
- CN.O=COc1ccccc1 → CNC1(OC=O)C=CC=CC1: 258 ± 4, 30 ± 3
- C#N.CC(=O)c1ccco1 → CC(=O)c1ccc(C=N)o1: 419 ± 3, -55 ± 3
- P.[SiH3]c1ccco1 → [SiH3][C@H]1OC=C[C@@H]1P: 204 ± 2, 1 ± 2
- CC1=CCC1Cl.OC1NNC1=S → C=C1[C@H](Cl)C[C@H]1[C@@]1(S)NN[C@H]1O: 159 ± 4, -50 ± 4
- C#CCC=O.C1=CCC=C1 → C#CCC(=O)C1C=CCC1: 153 ± 2, -106 ± 2